[1,3] hydrogen shift, calculated reaction energy and barrier (electronic energies, gas phase; closed-shell steps only; ±0.6 kcal/mol)

(reaction energy, barrier; kcal/mol)
CO[C@H](C)[C@@H](C)/C(Cl)=C(\N)O>>CO[C@H](C)[C@@H](C)/C(Cl)=C(\[NH3+])[O-]  21.3  40.7
CNC(=O)C(N)F>>C/N=C(/O)C(N)F  15.6  48.2
NC(C=O)C(=O)NCC(F)F>>N/C(C=O)=C(/O)NCC(F)F  6.6  56.5
C[C@H]1C(=C=S)C[C@@H]1Cl>>C[C@H]1C(C=S)=C[C@@H]1Cl  -2.1  87.1
CNC(=O)C(N)CO>>C/N=C(/O)C(N)CO  17.8  52.9
NC(Br)C(=O)NCF>>N/C(Br)=C(/O)NCF  20.8  69.3